Computed reactions and their energies (electronic energies, gas phase; reactants and products apart; from a machine-learned potential, ±0.6 kcal/mol)

reactant: CC(C)C(=N/[CH3:2])/N=[CH:1]/C
product: CC(C)/C(N=[CH2:2])=N/[CH2:1]C
bonds: broken C2-H3; formed C1-H3
reaction energy: 5.0 kcal/mol


reactant: C[C@H](S)[C@H:1](N[OH:2])[O:3]C=[NH:4]
product: C(=[O:3])[NH2:4].CC(S)/[CH:1]=[NH+]/[O-:2]
bonds: broken C1-O3, O2-H5; formed N4-H5
reaction energy: 7.1 kcal/mol

reactant: C[C@@H]([C@H](NO)O[CH:2]=[NH:3])[SH:1]
product: C[C@H]1[C@H](NO)O[C@@H:2]([NH2:3])[S:1]1
bonds: broken S1-H4; formed S1-C2, N3-H4
reaction energy: -6.4 kcal/mol

reactant: C[C@H:1](S)[C@H:2](NO)[O:3]C=[NH:4]
product: C(=[O:3])[NH2:4].C/[C:1](S)=[CH:2]\NO
bonds: broken C1-H5, C2-O3; formed N4-H5
reaction energy: 8.2 kcal/mol

reactant: C[C@H](S)[C@@H:1](OC=N)[NH:2][OH:3]
product: CC(S)[C:1](OC=N)=[NH:2].[OH2:3]
bonds: broken C1-H4, N2-O3; formed O3-H4
reaction energy: -28.1 kcal/mol


reactant: N#C/[C:3](Br)=[CH:4]\F.NS[C:1]1=N[CH:2]1Cl
product: N#C[C@:3](Br)([C@:1]1(SN)N=[C:2]1Cl)[CH2:4]F
bonds: broken C2-H5; formed C1-C3, H5-C4
reaction energy: -18.0 kcal/mol

reactant: ClC1N=C1S[NH2:1].F/[CH:3]=C(/Br)C#[N:2]
product: F[C@H:3](C(Br)=C=[NH:2])[NH:1]SC1=N[C@H]1Cl
bonds: broken N1-H4; formed N1-C3, H4-N2
reaction energy: -1.4 kcal/mol

reactant: ClC1N=C1S[NH2:1].F/C=C(/Br)[C:3]#[N:2]
product: F/C=C(/Br)[C:3]([NH:1]SC1=NC1Cl)=[NH:2]
bonds: broken N1-H4; formed N1-C3, H4-N2
reaction energy: -12.1 kcal/mol